Loss of isocyanic acid, calculated barrier (gas phase, electronic energies; closed-shell steps only; from a machine-learned potential, ±0.5 kcal/mol)

(barrier; kcal/mol)
- NC(=O)CC(N)=S → C=C(N)S.N=C=O: 51.7
- C=NC(C)(C)C(N)=O → CN=C(C)C.N=C=O: 64.5
- N=COC(=O)C=N → N=C=O.NC=C=O: 68.1
- C[Si@]1(C(N)=O)CN[C@H](C#N)C1 → C[Si@@H]1CN[C@H](C#N)C1.N=C=O: 79.4
- NC(=O)CC(N)=S → CC(N)=S.N=C=O: 86.0
- C=NC(C)(C)C(N)=O → C=NC(C)C.N=C=O: 89.8